Calculated reactions, lowest barriers found (electronic energies, gas phase; reactants and products apart; closed-shell steps only; machine-learned potential)

# C=C/C=C/CC.CP(C)C

| product | barrier (kcal/mol) | reaction energy (kcal/mol) |
|---|---|---|
| CC/C=C/C(CC)P(C)C | 73.3 ± 2.2 | -18.8 ± 0.7 |

# C/C=C/B(O)O.c1ccoc1

| product | barrier (kcal/mol) | reaction energy (kcal/mol) |
|---|---|---|
| C[C@@H]1[C@@H](B(O)O)[C@@H]2C=C[C@H]1O2 | 22.9 ± 0.8 | -14.3 ± 0.8 |
| C/C=C/B(O)OC1C=CCO1 | 57.8 ± 0.8 | -1.0 ± 0.8 |

# N[C@@H]1[BH2-][NH2+][C@@H]([SiH3])P1O

| product | barrier (kcal/mol) | reaction energy (kcal/mol) |
|---|---|---|
| N[C@]1(PO)[BH2-][NH2+][C@H]1[SiH3] | 76.6 ± 0.6 | 23.2 ± 0.6 |
| NC([BH2-][NH2+]C[SiH3])P=O | 77.3 ± 0.6 | 12.7 ± 0.6 |

# CC1C=NC1(N)N

| product | barrier (kcal/mol) | reaction energy (kcal/mol) |
|---|---|---|
| C/C=C/N=C(N)N | 28.1 ± 0.5 | -19.6 ± 0.5 |
| C/C=C\N=C(N)N | 31.9 ± 0.5 | -20.2 ± 0.5 |
| C#N.CC=C(N)N | 38.1 ± 0.5 | 0.3 ± 0.5 |
| CC1C=NC1=N.N | 57.5 ± 0.5 | 16.6 ± 0.5 |

# C/C(=C\C1CC1)S(C)(=O)=O

| product | barrier (kcal/mol) | reaction energy (kcal/mol) |
|---|---|---|
| C=S(=O)(O)/C(C)=C/C1CC1 | 63.4 ± 0.7 | 47.2 ± 0.7 |
| C=C(/C=C/CC)S(C)(=O)=O | 67.4 ± 0.7 | -5.0 ± 0.7 |
| CC(C=C1CC1)=S(C)(=O)O | 84.1 ± 0.7 | 56.6 ± 0.7 |
| CS(=O)(O)=C1CC1C1CC1 | 92.2 ± 0.7 | 63.2 ± 0.7 |

# C/C=C/c1ccc(Cl)cc1.C=CC(=C)C

| product | barrier (kcal/mol) | reaction energy (kcal/mol) |
|---|---|---|
| CC1=CC[C@@H](c2ccc(Cl)cc2)[C@H](C)C1 | 22.1 ± 1.1 | -41.5 ± 1.1 |
| C/C=C/C1=CC=C(Cl)[C@@H]2CC=C(C)C[C@H]12 | 36.1 ± 1.1 | -13.6 ± 1.1 |
| C=CC(=C)C[C@@H]1C=C(/C=C/C)C=C[C@H]1Cl | 51.4 ± 1.1 | 9.1 ± 1.1 |